Easiest reactions found, calculated (gas phase, no zero-point energy; reactants and products apart; ±0.03 eV)

# C/N=C/Cl.Oc1ccccc1
- CNC(Cl)Oc1ccccc1: barrier 1.62 eV; ΔE -0.62 eV  (addition)
- C=N[C@@H](Cl)[C@@H]1C=CC(O)=CC1: barrier 2.22 eV; ΔE 0.45 eV  (addition)
- CN(CCl)C1C=CC=CC1=O: barrier 2.33 eV; ΔE 0.27 eV  (addition)
- C=N[C@@H](Cl)[C@H]1C=CC(O)=CC1: barrier 2.38 eV; ΔE 0.62 eV  (addition)

# C#C/C=N\C.Oc1ccccc1
- C=C(/C=N\C)C1C=CC=CC1=O: barrier 1.40 eV; ΔE -0.66 eV  (addition)
- CN1C=C=C[C@@]2(O)C=CC=C[C@@H]12: barrier 2.47 eV; ΔE 1.07 eV  ([4+2] cycloaddition)

# C=NC.Oc1ccccc1
- CNCC1C=CC=CC1=O: barrier 0.71 eV; ΔE -0.07 eV  (addition)
- CN1C[C@@H]2C=C[C@H]1C=C2O: barrier 1.74 eV; ΔE 0.61 eV  ([4+2] cycloaddition)
- CN1C[C@]2(O)C=C[C@H]1C=C2: barrier 1.80 eV; ΔE 0.73 eV  ([4+2] cycloaddition)
- CN1C[C@@H]2C=C[C@H]1C(O)=C2: barrier 1.81 eV; ΔE 0.60 eV  ([4+2] cycloaddition)
- C=NCC1C=C(O)C=CC1: barrier 2.22 eV; ΔE 0.42 eV  (addition)
- C=NCC1CC=CC=C1O: barrier 2.24 eV; ΔE 0.23 eV  (addition)
- C=NCC1C=CC(O)=CC1: barrier 2.27 eV; ΔE 0.41 eV  (addition)

# C=NCC(F)(F)F.Oc1ccccc1
- O=C1C=CC=CC1CNCC(F)(F)F: barrier 0.91 eV; ΔE -0.13 eV  (addition)
- OC1=C[C@@H]2C=C[C@H]1CN2CC(F)(F)F: barrier 1.65 eV; ΔE 0.58 eV  ([4+2] cycloaddition)
- O[C@@H]1C=CC=C[C@H]1C/N=C\C(F)(F)F: barrier 2.53 eV; ΔE 0.76 eV  (addition)
- O[C@H]1C=C[C@H](/C=N\CC(F)(F)F)C=C1: barrier 2.63 eV; ΔE 0.60 eV  (addition)

# C/N=C/C(C)=O.Oc1ccccc1
- CC(=O)[C@@H]1[C@@H]2C=C[C@@H](C(O)=C2)N1C: barrier 1.75 eV; ΔE 0.65 eV  ([4+2] cycloaddition)
- C=N[C@@H](C(C)=O)[C@H]1C=CC=C(O)C1: barrier 2.06 eV; ΔE 0.54 eV  (addition)
- C=N[C@@H](C(C)=O)[C@H]1CC=CC=C1O: barrier 2.10 eV; ΔE 0.48 eV  (addition)
- C=C(/C=N/C)O[C@@H]1C=CC=C[C@H]1O: barrier 2.88 eV; ΔE 1.39 eV  (addition)

# C/N=C/S(C)=O.C=P
- C=NC(CP)S(C)=O: barrier 0.78 eV; ΔE -1.17 eV  (addition)
- C/N=C/SC.C=[PH+][O-]: barrier 1.16 eV; ΔE -1.57 eV  (substitution at oxygen)
- C=PC(NC)S(C)=O: barrier 1.24 eV; ΔE -0.98 eV  (addition)